Retro-[2+2] cycloaddition: 6 computed examples (electronic energies, gas phase; products apart; closed-shell steps only; from a machine-learned potential)

reaction energy, barrier in kcal/mol
O=C1COC12OCO2 → C=O.O=C1COC1=O: -7.4 ± 0.3, 31.4 ± 0.3
CNC[C@H]1BO[C@@H]1O → B=O.CNC/C=C/O: +4.8 ± 0.6, 33.0 ± 0.6
CC1(C#CN)CCO1 → C=C(C)C#CN.C=O: +10.0 ± 0.6, 49.4 ± 2.1
CC1SCC1=O → C=C=O.CC=S: +29.8 ± 0.4, 53.5 ± 0.4
CC(C=N)CN1CCC1=S → C=C.CC(C=N)CN=C=S: +17.4 ± 0.7, 59.9 ± 0.7
C[C@H](Cl)C1=CO[C@H]1C → C#CC(C)Cl.CC=O: +18.6 ± 0.6, 67.8 ± 0.6